Calculated reaction energies (gas phase, electronic energies; products apart; closed-shell steps only; machine-learned potential, ±2 kJ/mol)

reaction, reaction energy (kJ/mol)
N[C@@H]1C[C@@H](Cl)/C1=C/O>>Cl.NC1CC=C1C=O,+62
N[C@@H]1C[C@@H](Cl)/C1=C/O>>N/C=C1/[C@H](O)C[C@H]1Cl,+2
N[C@@H]1C[C@@H](Cl)/C1=C/O>>Cl.NC1C=C/C1=C/O,+95
N[C@@H]1C[C@@H](Cl)/C1=C/O>>NC(Cl)C/C=C/C=O,-65
CC(=C=C=O)N=C=O>>C=C(C=C=O)N=C=O,-45
CC(=C=C=O)N=C=O>>O=C=C1C/C1=N\C=O,+139
CC(=C=C=O)N=C=O>>CC(=O)N=C=C=C=O,+7
CC(=C=C=O)N=C=O>>C=C(C#CO)N=C=O,+88
CCN(O)C(=S)C(C)(C)[SiH2]O>>C=C.CC(C)([SiH2]O)/C(S)=N\O,+112
CCN(O)C(=S)C(C)(C)[SiH2]O>>CC/[N+](O)=C(\S[SiH2][O-])C(C)C,+42
CCN(O)C(=S)C(C)(C)[SiH2]O>>C/C=N/C(=S)C(C)(C)[SiH2]O.O,-95
CCN(O)C(=S)C(C)(C)[SiH2]O>>CC1(C)O[SiH2]1.CCN(O)C=S,+205